[4+2] cycloaddition, calculated (electronic energies, gas phase; relative to separate molecules; from a machine-learned potential)

(barrier, reaction energy; kcal/mol)
C/C=C\N=S.OC1=C(F)N2CN12>>C[C@H]1C=NS[C@]2(F)N3CN3[C@]12O  14 ± 2  -73 ± 2
CC/C=C/C=N.S=C1C=CPC1>>CC[C@H]1C=CN[C@H]2C(=S)CP[C@H]21  19 ± 1  -27 ± 1
C=C=CCSC.O=C/N=C1\CP1>>CSC/C=C1/CC2(CP2)N=CO1  24 ± 1  -57 ± 1
CP1OC(=O)S1.N=C(S)/C=C\N>>CP1O[C@]2(NC(S)=C[C@H](N)O2)S1  28 ± 1  4 ± 1
CC/C=C/C=N.S=C1C=CPC1>>CC[C@H]1SC2=C[C@H](PC2)[C@@H]1C=N  35 ± 1  13 ± 1
C=C(C)C(N)=S.O=C1C=C(Cl)C1>>C[C@]1(C(N)=S)C[C@]2(Cl)C=C(C2)O1  40 ± 1  26 ± 1